Computed reactions, easiest found (gas phase, electronic energies; products apart; closed-shell steps only; from a machine-learned potential)

# CC1(N)NC=C=C(O)C1=N
1. CC(N)(C=N)NC=C=C=O; activation energy 2.78 ± 0.03 eV, reaction energy -0.82 ± 0.03 eV
2. CC1(N)C(=N)C(O)=C2CN21; activation energy 3.21 ± 0.09 eV, reaction energy +0.46 ± 0.03 eV
3. C[C@@]1(N)NC=C[C@]2(O)N=C21; activation energy 3.74 ± 0.03 eV, reaction energy -0.09 ± 0.03 eV

* * *

# CONC(C)(O)CO
1. CC(=O)CO.CON; activation energy 1.96 ± 0.02 eV, reaction energy +0.62 ± 0.02 eV
2. CO/N=C(\C)CO.O; activation energy 2.19 ± 0.03 eV, reaction energy +0.22 ± 0.02 eV
3. C/C(O)=C/O.CON; activation energy 3.45 ± 0.02 eV, reaction energy +1.04 ± 0.02 eV

* * *

# CO/C(C)=C(/C)C(C)S
1. CO[C@@]1(C)S[C@H](C)[C@H]1C; activation energy 2.25 ± 0.09 eV, reaction energy -0.33 ± 0.03 eV
2. CO[C@@H](C)[C@]1(C)S[C@H]1C; activation energy 2.46 ± 0.03 eV, reaction energy -0.20 ± 0.03 eV
3. C/C=C(\C)C(C)=O.CS; activation energy 3.19 ± 0.09 eV, reaction energy -0.15 ± 0.03 eV

* * *

# C/C=C/C(C)N(C)OC
1. C/C=C\CC.C=NOC; activation energy 2.12 ± 0.03 eV, reaction energy +0.46 ± 0.03 eV
2. C/C=C/C(C)=N/C.CO; activation energy 2.55 ± 0.03 eV, reaction energy -1.01 ± 0.03 eV